Calculated reactions, lowest barriers found (gas phase, no zero-point energy; reactants and products apart; closed-shell steps only)

reaction, barrier, reaction energy (kcal/mol)
CC(N)(Cl)C#N.CNC1=CCC1>>C/N=C1\CC[C@@H]1C(=N)[C@](C)(N)Cl,21.3 ± 0.8,-18.1 ± 0.8
CC(N)(Cl)C#N.CNC1=CCC1>>CN[C@@]1(/N=C/[C@@](C)(N)Cl)C=CC1,42.9 ± 0.8,-2.3 ± 0.8
C=C=NC(=N)OC(N)O>>C=C=NC(N)=O.NC=O,7.2 ± 0.7,-13.3 ± 0.6
C=C=NC(=N)OC(N)O>>C=C=NC(N)=O.N=CO,20.7 ± 0.7,-2.5 ± 0.6
C=C=NC(=N)OC(N)O>>C=C=NC(=N)OC=N.O,62.4 ± 0.6,19.3 ± 0.6
C/N=N/C(O)=N/C(C)(N)F>>CC(N)(F)N=C=O.CN=N,42.2 ± 0.7,4.5 ± 0.7
C/N=N/C(O)=N/C(C)(N)F>>C/N=N/C(O)=N/C(C)=N.F,43.1 ± 0.7,7.2 ± 0.7
C/N=N/C(O)=N/C(C)(N)F>>C=N/N=C(/O)NC(C)(N)F,55.5 ± 0.7,-11.8 ± 0.7
C/N=N/C(O)=N/C(C)(N)F>>C.C/N=N/C(=O)/N=C(\N)F,63.2 ± 0.7,2.3 ± 0.7
C/N=N/C(O)=N/C(C)(N)F>>C/N=N/C(=N)O.CC(=N)F,65.0 ± 0.7,13.8 ± 0.7
CC(Cl)C/C(CO)=N\C#N>>CC(Cl)/C=C(\CO)N=C=N,62.3 ± 0.7,12.6 ± 0.7
CC(Cl)C/C(CO)=N\C#N>>C[C@@H]1C[C@](Cl)(CO)N=C=N1,63.5 ± 0.7,28.0 ± 0.7
CC(Cl)C/C(CO)=N\C#N>>CC(Cl)C/C(=C\O)NC#N,69.2 ± 0.7,4.7 ± 0.7
CC(Cl)C/C(CO)=N\C#N>>C=C(CO)N=C=NC(C)Cl,77.3 ± 2.1,16.3 ± 0.7
CO/C=C/N([SiH3])CO>>C=O.COC/C=N/[SiH3],39.4 ± 0.6,18.4 ± 0.6
CO/C=C/N([SiH3])CO>>C=O.CO/C=C/N[SiH3],47.7 ± 0.6,17.0 ± 0.6
CO/C=C/N([SiH3])CO>>C=O.COC/C=N\[SiH3],49.6 ± 0.6,19.9 ± 0.6
CO/C=C/N([SiH3])CO>>COC1CN([SiH3])CO1,64.5 ± 0.6,-13.0 ± 0.6
CO/C=C/N([SiH3])CO>>C#CN([SiH3])CO.CO,73.9 ± 0.6,30.8 ± 0.6
CO/C=C/N([SiH3])CO>>CO/C=C/N=C/O.[SiH4],75.2 ± 0.6,23.2 ± 0.6
O=C1N=CCC1O>>O[C@@]12N=CC[C@@H]1O2,52.1 ± 0.5,23.1 ± 0.5
O=C1N=CCC1O>>O.O=C1C=CC=N1,62.1 ± 0.5,16.5 ± 0.5
O=C1N=CCC1O>>C=CNC(=O)C=O,68.6 ± 0.5,1.7 ± 0.5
O=C1N=CCC1O>>N=CCC=O.[C-]#[O+],72.6 ± 0.5,16.2 ± 0.5
O=C1N=CCC1O>>O=C1NC=CC1O,77.2 ± 0.5,-4.0 ± 0.5
O=C1N=CCC1O>>O=C1N[C@@H]2C[C@H]1O2,81.9 ± 0.5,22.3 ± 0.5
O=C1N=CCC1O>>OC1=C(O)N=CC1,84.8 ± 0.5,10.9 ± 0.5
O=C1N=CCC1O>>C/C=N\C(=O)C=O,96.4 ± 0.5,12.3 ± 0.5